Lowest calculated barriers found (gas phase, no zero-point energy; relative to separate molecules; products apart, ions in contact; closed-shell steps only)

{"reactant": "CO/C(CS)=C(\\C)F", "reactions_kcal_mol": [{"product": "CO[C@@]1([C@@H](C)F)CS1", "barrier": 47, "reaction_energy": -5, "error": 1}, {"product": "C=C(F)C(=C)OC.S", "barrier": 62, "reaction_energy": 15, "error": 2, "type": "loss of hydrogen sulfide"}, {"product": "C=C=C(CS)OC.F", "barrier": 75, "reaction_energy": 25, "error": 1, "type": "loss of hydrogen fluoride"}, {"product": "CC(F)=C=CS.CO", "barrier": 79, "reaction_energy": 30, "error": 1, "type": "loss of methanol"}]}


{"reactant": "N=C1CCC(Cl)C=N1", "reactions_kcal_mol": [{"product": "N#CCCC(Cl)C=N", "barrier": 60, "reaction_energy": 2, "error": 1}, {"product": "Cl.N=C1CC=CC=N1", "barrier": 63, "reaction_energy": 14, "error": 1, "type": "loss of hydrogen chloride"}, {"product": "NC1=NC=C(Cl)CC1", "barrier": 67, "reaction_energy": -5, "error": 1, "type": "[1,5] hydrogen shift"}, {"product": "ClNC1=NC=CCC1", "barrier": 70, "reaction_energy": 27, "error": 2, "type": "[1,5] shift of a group"}, {"product": "C=CC(Cl)CN=C=N", "barrier": 84, "reaction_energy": 20, "error": 1}, {"product": "Cl[C@@H]1CN=C2N[C@@H]2C1", "barrier": 86, "reaction_energy": 47, "error": 2}, {"product": "CCC(Cl)/C=N\\C#N", "barrier": 104, "reaction_energy": 12, "error": 1}]}


{"reactant": "C/C([O-])=C/C(CC#N)P(C)C", "reactions_kcal_mol": [{"product": "CC(=O)[C@@H]1C[C@H]1P(C)C.[C-]#N", "barrier": 41, "reaction_energy": 20, "error": 1, "type": "loss of cyanide"}]}


{"reactant": "C=NC(C)=C=O.CC(P)N(C)C", "reactions_kcal_mol": [{"product": "C/C(C=O)=N/CPC(C)N(C)C", "barrier": 32, "reaction_energy": -30, "error": 1, "type": "addition"}, {"product": "C/N=C(/C)C(=O)CC(P)N(C)C", "barrier": 52, "reaction_energy": -33, "error": 1, "type": "addition"}]}


{"reactant": "C=NC(=C)B(CO)CC=S", "reactions_kcal_mol": [{"product": "C=C=NCC1CB(CO)S1", "barrier": 28, "reaction_energy": -15, "error": 1}, {"product": "OCB1CC2CC1=NCS2", "barrier": 32, "reaction_energy": -10, "error": 1}, {"product": "C=NC(=C)BCC=S.C=O", "barrier": 86, "reaction_energy": 27, "error": 1, "type": "loss of formaldehyde"}]}


{"reactant": "C[C@@H]1C[C@@](C)(CCS)S1", "reactions_kcal_mol": [{"product": "C=C(CCS)CC(C)S", "barrier": 54, "reaction_energy": 6, "error": 2}, {"product": "C=CCC(C)(S)CCS", "barrier": 59, "reaction_energy": 7, "error": 2}, {"product": "C[C@@H]1C[C@](C)(S)CCS1", "barrier": 71, "reaction_energy": -12, "error": 2}, {"product": "CC1(CCS)CCCS1", "barrier": 86, "reaction_energy": -12, "error": 1}]}


{"reactant": "C=C=C(OCN)C(C)(C)NC", "reactions_kcal_mol": [{"product": "C=CC(=O)C(C)(C)NC.C=N", "barrier": 35, "reaction_energy": -6, "error": 1}]}


{"reactant": "C/N=C(/S)N=N.ClPC1CC1", "reactions_kcal_mol": [{"product": "C/N=C(/S)[N-][NH2+]P(Cl)C1CC1", "barrier": 26, "reaction_energy": -4, "error": 1, "type": "addition"}]}


{"reactant": "C[C@@H]1NCN2CC(N)=C[C@H]12", "reactions_kcal_mol": [{"product": "C=N[C@@H](C)[C@H]1C=C(N)CN1", "barrier": 67, "reaction_energy": 11, "error": 1}]}


{"reactant": "CN=C=C(Cl)NC", "reactions_kcal_mol": [{"product": "CN=C=C=NC.Cl", "barrier": 41, "reaction_energy": 26, "error": 1, "type": "loss of hydrogen chloride"}, {"product": "C/N=C(Cl)/C=N/C", "barrier": 44, "reaction_energy": -23, "error": 1, "type": "[1,3] hydrogen shift"}]}


{"reactant": "C#CC(C)(F)Cl.C=NC1(C)CS1", "reactions_kcal_mol": [{"product": "CC1=NCC(C(C)(F)Cl)=CSC1", "barrier": 33, "reaction_energy": -61, "error": 1}]}


{"reactant": "CC/C(=N\\C)SSC", "reactions_kcal_mol": [{"product": "C=S.CCC(=S)NC", "barrier": 38, "reaction_energy": 18, "error": 1}, {"product": "C.C=NC(=C)SSC", "barrier": 85, "reaction_energy": 23, "error": 1, "type": "loss of methane"}]}